Computed reactions, easiest found (electronic energies, gas phase; products apart)

# NN1CC1(O)O

| product | barrier (kcal/mol) | reaction energy (kcal/mol) |
|---|---|---|
| NNCC(=O)O | 36 ± 1 | -35 ± 1 |
| CN(N)C(=O)O | 38 ± 1 | -42 ± 1 |
| NN1CC1=O.O | 48 ± 1 | 16 ± 1 |
| [NH3+]N1[CH-]C1(O)O | 62 ± 1 | 58 ± 1 |
| N=NC[C]O.O | 73 ± 2 | 50 ± 1 |

# C/C=C(\OC)C(C)S

| product | barrier (kcal/mol) | reaction energy (kcal/mol) |
|---|---|---|
| CC[C@]1(OC)S[C@H]1C | 44 ± 1 | -7 ± 1 |
| C=C/C(=C/C)OC.S | 62 ± 2 | 18 ± 1 |
| CC(C)C(=O)C(C)S | 77 ± 1 | -26 ± 1 |

# C[C@](N)(C=O)[C@H](O)C=S

| product | barrier (kcal/mol) | reaction energy (kcal/mol) |
|---|---|---|
| C[C@@]1(N)C(O)=CS[C@H]1O | 41 ± 1 | -10 ± 1 |
| C=C(N)C=O.O/C=C/S | 42 ± 1 | 20 ± 1 |
| C[C@]1([C@H](O)C=S)N[C@@H]1O | 61 ± 1 | 18 ± 1 |
| CC1(N)COSC=C1O | 67 ± 1 | 6 ± 1 |